[1,2] hydrogen shift: 12 computed examples (gas phase, no zero-point energy; closed-shell steps only; ±0.6 kcal/mol)

(reaction energy; kcal/mol)
CCC(F)C1=NC=[O+][BH2-]1>>CC[C@@H](F)[C@@H]1BOC=N1  -23
CN(O)C(N)(S)NCN>>C[NH+]([O-])C(N)(S)NCN  13
NCC1=CB1>>[NH2+]=CC1[BH-]=C1  17
CC(/C=N/O)N(C)C>>CC(/C=[NH+]/[O-])N(C)C  11
C/C=N/C([SiH3])C(=S)Cl>>C/C=[NH+]/C([SiH3])=C(\[S-])Cl  0
CC1=CC(Br)N1S>>CC1=[N+](S)[C-](Br)C1  33
CC1=C(F)C=N[SiH2]C1C>>CC1=C(F)[CH-][NH+]=[SiH]C1C  25
CCC(=O)CNO>>CC/C([O-])=C/[NH2+]O  24
C/C=N/CC#N>>C/C=[NH+]/[CH-]C#N  25
O=c1[nH]scc1Cl>>O=C1NS[C]C1Cl  48
C=NC1CCC=NN1>>C=NC1CC[C]NN1  42
CN(C)N1CCCC1>>[CH2-][NH+](C)N1CCCC1  60